Calculated relative energies of isomers, kJ/mol (electronic energies, gas phase; best shapes found; machine-learned potential, ±4 kJ/mol)

C=C(C)COC(=O)CP(=O)(O)O  0
O=C(CP(=O)(O)O)OCC1CC1  31
O=P(O)(O)/C=C(\O)OCC1CC1  94
O=C(C=P(O)(O)O)OCC1CC1  152
C=P(O)(O)OC(=O)OCC1CC1  215
C=C(OCC1CC1)[OH+]P(=O)([O-])O  228